Computed barriers and reaction energies (gas phase, no zero-point energy; reactants and products apart; from a machine-learned potential, ±0.6 kcal/mol)

CC(=S)[C@@H](C)[C@@:1](C)([NH2:2])[Cl:3]>>CC(=S)C(C)[C:1](C)=[NH:2].[ClH:3]
broken C1–Cl3, N2–H4; formed Cl3–H4
barrier 19.9 kcal/mol; reaction energy 16.6 kcal/mol

CC(=[S:1])[C@@H:2](C)[C@:3](C)(Cl)[NH2:4]>>C/C([SH:1])=[CH:2]/C.C[C:3](Cl)=[NH:4]
broken C2–C3, N4–H5; formed S1–H5
barrier 41.7 kcal/mol; reaction energy 20.3 kcal/mol

* * *

CP1CS[NH:3]S1.FC1CC1=[C:2]=[O:1]>>CP1CS[N:3](/[C:2](=C2/CC2F)[OH:1])S1
broken N3–H4; formed O1–H4, C2–N3
barrier 29.3 kcal/mol; reaction energy -15.0 kcal/mol

* * *

C[C@@H]1C[NH:1][C@@:2](C)([OH:3])C1=O>>CC(C[NH2:1])C(=O)[C:2](C)=[O:3]
broken N1–C2, O3–H4; formed N1–H4
barrier 39.0 kcal/mol; reaction energy 5.6 kcal/mol

C[C@@H]1C[NH:1][C@@:2](C)([OH:3])C1=O>>CC1C[N:1]=[C:2](C)C1=O.[OH2:3]
broken N1–H4, C2–O3; formed O3–H4
barrier 51.2 kcal/mol; reaction energy 6.1 kcal/mol

C[C@@H]1C[NH:1][C@:2](O)([CH3:3])C1=O>>CC(C[NH2:1])C(=O)[C:2](O)=[CH2:3]
broken N1–C2, C3–H4; formed N1–H4
barrier 73.6 kcal/mol; reaction energy 11.4 kcal/mol

C[C@@]1(O)NC[C@@H:2]([CH3:1])[C:3]1=O>>CC(O)(NC[CH:2]=[CH2:1])[CH:3]=O
broken C1–H4, C2–C3; formed C3–H4
barrier 75.2 kcal/mol; reaction energy 24.9 kcal/mol

C[C@@]1(O)NC[C@@H:1](C)C1=[O:2]>>CC1(O)NC[C:1](C)=C1[OH:2]
broken C1–H3; formed O2–H3
barrier 77.3 kcal/mol; reaction energy 6.5 kcal/mol

* * *

CCC1=C(F)[O:1][CH2:2]N1>>CC/C([NH+]=[CH2:2])=C(\F)[O-:1]
broken O1–C2
barrier 17.9 kcal/mol; reaction energy -8.3 kcal/mol

CCC1=[C:1](F)O[CH2:2]N1>>CCC1=[NH+][CH-:2]O[CH:1]1F
broken C2–H3; formed C1–H3
barrier 62.9 kcal/mol; reaction energy 20.1 kcal/mol